Substituent effects on [R]C[N+](=O)[O-] ([1,3] hydrogen shift), computed (gas phase, no zero-point energy; closed-shell steps only; lowest routes found; ±0.4 kcal/mol)

R = nitro: O=[N+]([O-])C[N+](=O)[O-] → O=[N+](O)C=[N+]([O-])[O-]

| R | barrier relative to R = H (kcal/mol) | reaction energy (kcal/mol) |
|---|---|---|
| nitro | -8.5 | 9.2 |
| cyano | -8.1 | 8.0 |
| propynyl | -5.7 | 7.8 |
| bromo | -4.7 | 12.6 |
| mercapto | -4.7 | 9.5 |
| methylthio | -4.6 | 11.7 |
| chloro | -4.2 | 12.6 |
| trifluoromethoxy | -3.7 | 16.6 |
| dihydroxyboryl | -3.5 | 6.5 |
| cyanomethyl | -1.8 | 12.1 |
| chloromethyl | -1.4 | 12.4 |
| difluoromethyl | -1.4 | 13.2 |
| fluoro | -0.6 | 17.4 |
| methyl | -0.5 | 12.1 |
| hydroxy | 0.0 | 10.2 |
| H | 0.0 | 14.6 |
(R = H: 66.6 kcal/mol)